Isomers by computed energy, eV (gas phase, electronic energies; best shapes found; ±0.02 eV)

CC1(C)C(Cl)=CCC1O  0.00
CC(C)=C(Cl)CCC=O  0.29
CC(C)/C(Cl)=C\CC=O  0.41
C=CC(Cl)C(C)(C)C=O  0.44
C/C=C(/Cl)C(C)(C)C=O  0.46

CCC(=O)C(CC)C(C)=O  0.00
CCC(=O)C(CC)CC=O  0.29
CCC(=O)[C@H]1CCO[C@H]1C  0.34
C=C[C@H](C(=O)CC)[C@H](C)O  0.70
CC/C(O)=C1/CCOC1C  0.74